Computed reactions, easiest found (gas phase, electronic energies; closed-shell steps only; machine-learned potential, ±1 kcal/mol)

product, reaction energy, barrier (kcal/mol)

**CC(=O)N(C)Cc1ccc(C#N)cc1**
C=C1OC2(C=CC(C#N)=CC2)CN1C	44.8	78.9
CN1CC2=C[C@H]3O[C@]1(C)[C@@H]2C=C3C#N	69.8	83.4